Calculated reactions, lowest barriers found (gas phase, electronic energies; relative to the pair in contact; ±0.4 kcal/mol)

reaction, barrier, reaction energy (kcal/mol)
O=C=NCO.[NH4+]>>[NH3+]C(=O)NCO,23.7,6.7